Calculated reactions (gas phase, electronic energies; relative to separate molecules; closed-shell steps only)

From FB(F)F.O=C(O)CCBr
1. O/C(CCBr)=[O+]\[B-](F)(F)F; activation energy 118 ± 3 kJ/mol
2. F.O=C(O)CC(Br)B(F)F; activation energy 273 ± 3 kJ/mol
From CC(C)/C(S)=C/[SiH3]
1. CC(C)C1=C[SiH2]S1.[H][H]; activation energy 188 ± 2 kJ/mol
2. CC(C)C(=S)C=[SiH2].[H][H]; activation energy 196 ± 2 kJ/mol
3. CC(C)C(=S)C[SiH3]; activation energy 204 ± 2 kJ/mol
4. CCC.[SiH3]C=C=S; activation energy 303 ± 2 kJ/mol
5. CC(C)=C=C[SiH3].S; activation energy 315 ± 2 kJ/mol
6. C[C@H]1C[C@@]1(S)C[SiH3]; activation energy 344 ± 9 kJ/mol
From C=CN(C)C.FCCBr
1. C[C@H]([C@H](Br)CF)N(C)C; activation energy 206 ± 3 kJ/mol
2. CN(C)C(Br)CCCF; activation energy 248 ± 3 kJ/mol
3. CN(C)C(F)CCCBr; activation energy 274 ± 3 kJ/mol
4. CN(C)CCC(Br)CF; activation energy 356 ± 3 kJ/mol
From C/C=C/CC(C)=C=CN
1. CC[C@H]1C[C@@]1(C)C#CN; activation energy 195 ± 3 kJ/mol
From CC1(C)[C@H](P)[C@]1(C)O
1. CC(=O)C(C)(C)CP; activation energy 233 ± 9 kJ/mol
2. CC(=O)C(P)C(C)C; activation energy 292 ± 2 kJ/mol
3. CC1=CC1(C)C.OP; activation energy 310 ± 2 kJ/mol
4. C=C1C(P)C1(C)C.O; activation energy 317 ± 2 kJ/mol
From Cl.OCCCBr
1. ClCCCBr.O; activation energy 214 ± 2 kJ/mol
2. CCBr.OCCl; activation energy 283 ± 2 kJ/mol